Easiest reactions found, calculated (gas phase, electronic energies; products apart; machine-learned potential)

product, barrier, reaction energy (kcal/mol)

# C#C/C(=C\C)C(C)Cl
C=C=C(C=C)C(C)Cl	50.1 ± 0.6	1.2 ± 0.6
C#C/C(C=C)=C/C.Cl	57.7 ± 0.6	18.7 ± 0.6
C=C=C=CC.C=CCl	68.0 ± 0.6	37.9 ± 0.6
C#C[C@@]1(CC)C[C@@H]1Cl	77.5 ± 2.1	12.4 ± 0.6